Addition: 15 computed examples (electronic energies, gas phase; relative to separate molecules; closed-shell steps only; machine-learned potential)

(barrier, reaction energy; kcal/mol)
BO.FCS>>[OH2+][BH2-]SCF  20.7 ± 0.4  -2.1 ± 0.4
C=C1NC1(C)Br.Fn1occso1>>C[C@]1(Br)N=C1C[C@@H]1CSON(F)O1  26.3 ± 0.9  -33.9 ± 0.9
COc1ccc(CC(=O)OC(C)=O)cc1.Cl>>COc1ccc(CC(O)(Cl)OC(C)=O)cc1  28.6 ± 1.1  -5.7 ± 1.1
CN.O=C(O)CF>>CNC(O)(O)CF  29.9 ± 0.5  -3.3 ± 0.5
CC(=O)OC(C)=O.NN>>CC(=O)OC(C)(O)NN  34.6 ± 0.6  -12.5 ± 0.6
O=C(O)CCF.c1ccoc1>>O=C(CCF)OC1CC=CO1  37.7 ± 0.8  -1.8 ± 0.8
CC(=O)OC(=O)CC1CCC1.O=CO>>CC(=O)O/C(=C/C1CCC1)OC(O)O  38.4 ± 0.6  17.1 ± 0.6
O.O=C(O)CF>>OC(O)(O)CF  40.4 ± 0.5  -1.0 ± 0.4
CC(=O)CCC(=O)OC(C)=O.P>>CC(=O)OC(=O)CCC(C)OP  65.4 ± 0.9  -13.1 ± 0.8
CC(=O)OC(=O)CB(O)O.P>>CC(OP)OC(=O)CB(O)O  67.0 ± 0.8  -13.3 ± 0.8
CC(=O)OC(=O)CN(C)C.P>>CC(OP)OC(=O)CN(C)C  67.8 ± 0.8  -9.9 ± 0.8
FC[SiH3].Nc1ccccc1>>NC1(C(F)[SiH3])C=CCC=C1  68.7 ± 0.7  11.8 ± 0.7
FCS.c1ccncc1>>F[C@H](S)[C@H]1C=CCC=N1  69.7 ± 0.6  5.8 ± 0.6
C=CN(C)C.NCCF>>C[C@H]([C@H](F)CN)N(C)C  72.4 ± 0.7  -20.9 ± 0.6
CC(=O)OC(=O)CF.CN(C)C>>CN(C)CC(C)(O)OC(=O)CF  96.2 ± 0.8  -12.0 ± 0.8